Isomers by computed energy, eV (electronic energies, gas phase; best shapes found; from a machine-learned potential, ±0.02 eV)

isomer,energy
OC(=S)C(O)CBr,0.00
O/C=C(\O)SCBr,0.59
[CH2-][S+](Br)/C(O)=C/O,1.71

isomer,energy
C[C@]1(O)NOC[C@H]1O,0.00
CC(=O)C(O)CON,0.18
C=C(O)C(O)CON,0.67

isomer,energy
CC1=CC(C)=C(S)C1=C=N,0.00
CC1=CC(C)C2=C1C(=N)S2,0.49
CC1=CC(C)=C2SC(N)=C12,0.63
CC1=CC(C)=C([S-])C1=C=[NH2+],1.10

isomer,energy
CCC/C=C(\Cl)CC,0.00
C/C=C(/Cl)CCCC,0.04
C=C(Cl)CCCCC,0.09
C=CC(Cl)CCCC,0.14
C=C(CCl)CCCC,0.15
CCCCC1(Cl)CC1,0.41
CCCC[C@H]1C[C@H]1Cl,0.49

isomer,energy
C/C=C(C)\C=C/NC,0.00
C/C=C(/C)C/C=N\C,0.12
C=C[C@]1(C)C[C@@H]1NC,0.56

isomer,energy
C=CC(=N)OC(=S)SC,0.00
CSC(=S)OC1=CCN1,0.94
CSC(=S)O[C@H]1[C@@H]2CN21,1.55